Calculated start, saddle point and product (gas phase, electronic energies; from a machine-learned potential, ±0.8 kcal/mol)

C[C@H]1[C@@H](C)CC[C@@H]1[SiH3] → C=CC(C)CCC[SiH3]

Reactant (Å):
C -0.211 0.793 -2.481
C 0.018 -0.142 -1.307
C 1.485 -0.365 -0.948
C 1.394 -1.086 0.392
C 0.283 -0.318 1.137
Si -0.660 -1.350 2.372
C -0.637 0.288 0.032
C -0.771 1.795 0.215
H 0.257 0.398 -3.383
H -1.274 0.923 -2.686
H 0.216 1.777 -2.291
H -0.397 -1.122 -1.562
H 2.024 -0.928 -1.711
H 1.988 0.599 -0.824
H 2.329 -1.098 0.951
H 1.105 -2.126 0.218
H 0.750 0.515 1.675
H 0.234 -1.925 3.400
H -1.327 -2.460 1.655
H -1.696 -0.540 3.048
H -1.642 -0.141 0.079
H -1.449 2.237 -0.515
H -1.161 2.014 1.210
H 0.199 2.288 0.124

Transition state (Å), 84.2 kcal/mol above it:
C -0.436 0.318 -2.930
C -0.303 -0.368 -1.564
C 1.083 -0.094 -0.968
C 1.357 -0.836 0.359
C 1.255 -0.007 1.605
Si 0.390 -0.591 3.119
C -1.423 0.035 -0.656
C -1.314 1.221 0.212
H 0.353 -0.014 -3.608
H -1.398 0.092 -3.385
H -0.358 1.400 -2.823
H -0.374 -1.448 -1.733
H 1.823 -0.399 -1.709
H 1.218 0.982 -0.825
H 2.373 -1.248 0.323
H 0.690 -1.698 0.427
H 1.811 0.926 1.601
H 1.246 -1.444 3.975
H -0.770 -1.407 2.695
H -0.078 0.547 3.935
H -2.321 -0.564 -0.632
H -0.931 2.097 -0.321
H -2.259 1.483 0.680
H -0.573 1.039 1.019

Product (Å), at 20.9 kcal/mol:
C -0.286 0.342 -3.035
C -0.361 -0.305 -1.652
C 0.927 -0.047 -0.866
C 0.981 -0.768 0.493
C 0.864 0.167 1.701
Si 0.811 -0.752 3.327
C -1.600 0.154 -0.912
C -1.812 1.401 -0.495
H 0.570 -0.037 -3.593
H -1.190 0.144 -3.611
H -0.181 1.423 -2.942
H -0.442 -1.387 -1.791
H 1.767 -0.362 -1.490
H 1.044 1.029 -0.716
H 1.915 -1.327 0.573
H 0.183 -1.514 0.533
H 1.707 0.864 1.710
H 2.000 -1.620 3.468
H -0.391 -1.611 3.381
H 0.773 0.182 4.472
H -2.373 -0.585 -0.737
H -1.081 2.186 -0.644
H -2.728 1.674 0.009
H -0.040 0.775 1.613

Changing bonds at start, saddle and product (Å; atoms numbered as listed): C5–C7 1.56, 3.50, 3.59; C8–H24 1.09, 1.11, 2.82; C5–H24 2.80, 2.19, 1.09


COC1C(=O)OCC1S(C)=O → COC1C=COC1=O.CSO

Reactant (Å):
C 0.604 1.486 0.125
O -0.078 1.567 1.380
C -0.848 0.485 1.607
O -1.488 0.336 2.606
C -0.823 -0.435 0.385
C 0.346 0.083 -0.435
O -1.996 -0.250 -0.376
C -3.151 -0.825 0.225
S 1.781 -1.012 -0.218
C 2.822 -0.259 -1.474
O 2.381 -0.661 1.092
H 1.657 1.666 0.329
H 0.207 2.258 -0.530
H -0.717 -1.477 0.699
H 0.085 0.078 -1.493
H -3.966 -0.663 -0.472
H -3.004 -1.898 0.376
H -3.378 -0.358 1.182
H 2.385 -0.421 -2.458
H 2.947 0.802 -1.264
H 3.782 -0.762 -1.402

Transition state (Å), 38.6 kcal/mol above it:
C 0.613 1.534 0.434
O -0.135 1.541 1.649
C -1.001 0.501 1.651
O -1.711 0.245 2.579
C -0.939 -0.223 0.293
C 0.235 0.445 -0.357
O -2.084 0.072 -0.475
C -3.241 -0.629 -0.034
S 2.048 -0.980 0.130
C 2.770 -0.826 -1.503
O 2.694 0.185 0.936
H 1.895 1.042 0.807
H 0.817 2.525 0.056
H -0.843 -1.300 0.446
H 0.335 0.432 -1.431
H -4.037 -0.363 -0.722
H -3.068 -1.708 -0.073
H -3.515 -0.347 0.982
H 2.230 -1.503 -2.165
H 2.665 0.200 -1.852
H 3.819 -1.104 -1.464

Product (Å), at 14.3 kcal/mol:
C 0.386 2.132 0.500
O -0.267 2.138 1.718
C -1.172 1.092 1.700
O -1.908 0.881 2.610
C -1.045 0.351 0.356
C 0.008 1.160 -0.328
O -2.248 0.370 -0.366
C -3.182 -0.600 0.090
S 2.077 -1.802 -0.066
C 2.827 -1.630 -1.682
O 2.659 -0.446 0.689
H 2.022 0.262 0.529
H 1.111 2.919 0.381
H -0.718 -0.679 0.546
H 0.365 0.995 -1.329
H -4.042 -0.527 -0.569
H -2.752 -1.603 0.020
H -3.486 -0.408 1.118
H 2.571 -2.538 -2.228
H 2.435 -0.769 -2.218
H 3.908 -1.560 -1.588

Changing bonds at start, saddle and product (Å; atoms numbered as listed): C1–H12 1.09, 1.42, 2.48; C6–S9 1.82, 2.36, 3.62; O11–H12 2.55, 1.18, 0.97